Calculated reactions, lowest barriers found (gas phase, no zero-point energy; reactants and products apart; closed-shell steps only; ±0.6 kcal/mol)

reaction, barrier, reaction energy (kcal/mol)
C/C=C(/C)C(=O)C(C)(O)OC>>C/C=C(/C)C(=O)C(C)=O.CO  51  +14
C/C=C(/C)C(=O)C(C)(O)OC>>C.C/C=C(/C)C(=O)C(=O)OC  86  +2
O=C([SiH3])N1OCC1(O)Br>>O=C(Br)CO/N=C(/O)[SiH3]  13  -17
O=C([SiH3])N1OCC1(O)Br>>Br.O=C([SiH3])N1OCC1=O  20  +1
O=C([SiH3])N1OCC1(O)Br>>O=C(Br)CO/N=C(\O)[SiH3]  28  -22
O=C([SiH3])N1OCC1(O)Br>>OC(=[SiH2])N1OCC1(O)Br  56  +35
COC(=S)CP.CPCOC=S>>CO[C@@](S)(CP)[C@H](OC=S)PC  81  +1
C=C1CP23=C1C2O3.COCN(C)P>>C=C1CP2O[C@@H](CN(P)COC)[C@@H]12  77  -52